Addition: 6 computed examples (gas phase, no zero-point energy; relative to separate molecules; closed-shell steps only; ±0.8 kcal/mol)

(barrier; kcal/mol)
- NNSC(=O)S.O=c1cc(O)oo1 → NNSC(=S)OC1(O)CC(=O)OO1: 29
- C=C(O)CN.O=C1CN=C1F → CC(O)(CN)OC1=CN=C1F: 46
- C/C(N)=N\O.C=C(N)C(=C)Cl → C=C(N)C(C)(Cl)O/N=C(\C)N: 50
- FC(=S)C1C=C1.OC1OC1(Cl)Cl → FC(=S)[C@@H]1C[C@@H]1O[C@H]1OC1(Cl)Cl: 50
- C=C(N)SC=O.PCC/C=C/S → C=C(NC(S)CCCP)SC=O: 57
- C=C1CC1PC.C=CC1C=C1Cl → C=C1C[C@@H]1P(C)CC[C@H]1C=C1Cl: 67